[1,3] hydrogen shift: 25 computed examples (gas phase, electronic energies; closed-shell steps only; from a machine-learned potential)

reaction energy in kcal/mol
C=CC(=O)C(CC)SC | C=C/C(O)=C(/CC)SC | 9.4 ± 0.6
O=C(CC=S)/N=C/F | OC(=C/C=S)/N=C/F | 4.5 ± 0.6
C=CN/C(BC)=C/[SiH3] | CBC(=C\[SiH3])/N=C/C | -1.7 ± 0.6
CC=C=CC=C=N | C=C/C=C\C=C=N | -14.4 ± 0.5
C=C(C)CCC(C)C(C)=O | C=C(C)CCC(C)C(=C)O | 11.7 ± 0.4
C=C(SCC)C(N)=O | C=C(SCC)C(=N)O | 12.4 ± 0.6
N#C/C(Cl)=C\O | N#CC(Cl)C=O | 0.2 ± 0.4
CCCCC(=S)C=O | CCC/C=C(/S)C=O | 0.0 ± 0.6
C/[O+]=C/c1ccc(C(F)(F)F)cc1 | C=[O+]Cc1ccc(C(F)(F)F)cc1 | 18.3 ± 0.9
CCN(S)N1CCC1 | CCN([S-])[NH+]1CCC1 | 18.6 ± 0.6
CCC(=O)C(F)=S | C/C=C(/O)C(F)=S | 3.9 ± 0.5
C=C/C(Br)=C\C=O | C=CC(Br)=C=CO | 22.7 ± 0.5
C=C1O[C@H](C)[C@@H]1C(=N)O | C=C1O[C@H](C)[C@@H]1C(N)=O | -11.9 ± 0.6
C/C=C(/O)C(=O)C(C)C | C/C=C(/O)C(O)=C(C)C | 8.1 ± 0.4
CNCC(=S)N=O | CN/C=C(/[S-])[NH+]=O | -1.2 ± 2.1
C/C=N/C1(/C=N/C)CCSC1 | C=CNC1(/C=N/C)CCSC1 | 5.0 ± 0.8
COCC(C#[O+])P(C)C | C/[O+]=C\C(C=O)P(C)C | 7.8 ± 0.6
CC1=C2CNC(N)=C(O[SiH2]2)S1 | CC1=C2C[N-]C([NH3+])=C(O[SiH2]2)S1 | 21.2 ± 0.9
O=N[C@H]1O[C@@H]1Cl | O/N=C1/OC1Cl | -3.9 ± 0.4
SP1N=COCC1Br | [S-]P1[NH+]=COCC1Br | 7.9 ± 0.6
C/C=C(\NOC)SC | CC/C(=N/OC)SC | -15.2 ± 0.6
C=C(C)CC(=O)CC(C)C | C=C(C)C/C(O)=C/C(C)C | 10.6 ± 0.4
CN=C=C=C=CP | CN=C=C=CC=P | -7.7 ± 0.5
OC(O)=CC1=NC=CC1 | O=C(O)CC1=NC=CC1 | -7.8 ± 0.6
C=C1[C@H](C(=O)[SiH3])[C@@H]1CC | C=C1/C(=C(\O)[SiH3])C1CC | 10.2 ± 0.6